[R]CC(F)OC(C)=O ([1,3] hydrogen shift): computed barriers against R (gas phase, electronic energies; closed-shell steps only; lowest routes found; ±0.6 kcal/mol)

R = dimethylphosphino: CC(=O)OC(F)CP(C)C → C=C(O)OC(F)CP(C)C

| R | barrier (kcal/mol) | reaction energy (kcal/mol) |
|---|---|---|
| chloro | 76 | +27 |
| isopropenyl | 75 | +26 |
| H | 75 | +25 |
| acetoxy | 77 | +26 |
| cyano | 76 | +28 |
| dimethylphosphino | 76 | +27 |
| methoxy | 76 | +25 |
| amino | 75 | +26 |